Calculated reaction path (gas phase, no zero-point energy; machine-learned potential, ±0.6 kcal/mol)

CCC/C(C)=C(\N)NC → CCC/C(C)=C(\[NH-])[NH2+]C ([1,3] hydrogen shift)

25
reactant, positions in Å
C -1.28 0.76 -2.15
C -0.59 -0.59 -2.29
C -0.54 -1.36 -0.97
C 0.36 -0.75 0.08
C 1.83 -1.01 -0.12
C -0.11 -0.06 1.13
N -1.43 0.39 1.28
N 0.67 0.31 2.25
C 0.82 1.74 2.49
H -1.27 1.31 -3.09
H -0.79 1.37 -1.39
H -2.33 0.64 -1.85
H 0.42 -0.44 -2.66
H -1.11 -1.19 -3.03
H -0.17 -2.38 -1.17
H -1.55 -1.49 -0.58
H 2.10 -2.03 0.15
H 2.46 -0.33 0.44
H 2.09 -0.89 -1.18
H -2.04 0.10 0.54
H -1.81 0.16 2.19
H 1.56 -0.15 2.22
H -0.16 2.18 2.66
H 1.42 1.88 3.38
H 1.29 2.26 1.65

25
transition state, 50 kcal/mol above the reactant
C -1.38 0.81 -2.00
C -0.65 -0.50 -2.28
C -0.55 -1.38 -1.04
C 0.29 -0.79 0.06
C 1.78 -0.81 -0.14
C -0.30 -0.26 1.15
N -1.55 -0.08 1.65
N 0.43 0.36 2.28
C 1.01 1.68 2.01
H -1.41 1.45 -2.88
H -0.89 1.36 -1.19
H -2.41 0.62 -1.69
H 0.35 -0.28 -2.66
H -1.17 -1.04 -3.07
H -0.12 -2.35 -1.33
H -1.55 -1.59 -0.66
H 2.12 -1.82 -0.41
H 2.33 -0.53 0.76
H 2.11 -0.15 -0.94
H -2.35 -0.39 1.11
H -0.74 0.37 2.67
H 1.08 -0.27 2.73
H 0.22 2.30 1.59
H 1.36 2.12 2.94
H 1.83 1.61 1.30

25
product, 39 kcal/mol relative to the reactant
C -1.37 0.73 -2.05
C -0.59 -0.56 -2.26
C -0.53 -1.42 -0.99
C 0.25 -0.81 0.14
C 1.75 -0.87 0.00
C -0.42 -0.19 1.15
N -1.67 0.10 1.50
N 0.44 0.39 2.25
C 0.88 1.77 1.96
H -1.35 1.36 -2.93
H -0.95 1.30 -1.21
H -2.41 0.52 -1.81
H 0.43 -0.33 -2.58
H -1.05 -1.14 -3.07
H -0.09 -2.39 -1.25
H -1.55 -1.63 -0.66
H 2.07 -1.89 -0.25
H 2.30 -0.60 0.90
H 2.13 -0.22 -0.79
H -2.32 -0.17 0.78
H -0.23 0.39 3.03
H 1.22 -0.21 2.46
H -0.01 2.34 1.70
H 1.36 2.20 2.84
H 1.56 1.75 1.12

Bond lengths, start to saddle to product (Å; atoms in order): N7–H21 1.01, 1.38, 2.11; N8–H21 2.48, 1.23, 1.02